Isomers by computed energy, eV (gas phase, no zero-point energy; best shapes found; from a machine-learned potential, ±0.03 eV)

| isomer | energy |
|---|---|
| S=C=C=C1CSSC1Cl | 0.00 |
| S=C=C=C(CS)C(=S)Cl | 0.55 |
| S=C(Cl)C1=C=C(S)SC1 | 1.17 |